Easiest reactions found, calculated (electronic energies, gas phase; products apart; closed-shell steps only; machine-learned potential)

C=C1N[C@@H](O)[C@@H]1CCC
* C=C(N)C(C=O)CCC, energy change -11.9 ± 0.6 kcal/mol; barrier 44.7 ± 0.6 kcal/mol


CS/N=N\N=C(/[O-])CC1CCC1
* CN([S-])/N=N/C(=O)CC1CCC1, energy change +2.6 ± 0.9 kcal/mol; barrier 76.1 ± 0.9 kcal/mol


Br[C@@H]1OC[C@@H]2N=C[C@H]1O2
* Br.C1=NC2COC=C1O2, energy change +58.0 ± 0.7 kcal/mol; barrier 56.7 ± 0.6 kcal/mol
* O=C1CN=CCOC1Br, energy change +3.2 ± 0.6 kcal/mol; barrier 89.3 ± 0.7 kcal/mol


CN1[C@@H](N)[C@]12CC=NS2
* C/[N+]([CH-]N)=C1/CC=NS1, energy change +17.2 ± 0.6 kcal/mol; barrier 40.1 ± 0.6 kcal/mol
* C=NC1(CN)CC=NS1, energy change -14.1 ± 0.6 kcal/mol; barrier 50.1 ± 0.6 kcal/mol
* CN1C(N)C12C=CN=[SH]2, energy change +41.0 ± 0.7 kcal/mol; barrier 56.9 ± 0.7 kcal/mol
* CNC1(C=N)CC=NS1, energy change -13.6 ± 0.6 kcal/mol; barrier 57.3 ± 0.7 kcal/mol


C#CNC(C=O)CNCC
* C=C=N.CCN/C=C/C=O, energy change -8.6 ± 0.7 kcal/mol; barrier 49.7 ± 0.7 kcal/mol
* CCNC/C=C/OC=C=N, energy change +8.0 ± 0.7 kcal/mol; barrier 53.4 ± 0.7 kcal/mol
* CCNC[C@@H]1N=C=C[C@@H]1O, energy change +37.7 ± 2.1 kcal/mol; barrier 66.4 ± 0.7 kcal/mol
* CCNC[C@@H]1N=C=C[C@H]1O, energy change +36.8 ± 2.1 kcal/mol; barrier 67.3 ± 0.7 kcal/mol
* C=C1NC(C=O)CN1CC, energy change -38.2 ± 0.7 kcal/mol; barrier 74.8 ± 2.1 kcal/mol
* C=C=NC(C=O)CNCC, energy change -13.0 ± 0.7 kcal/mol; barrier 75.8 ± 0.7 kcal/mol


C/C=C(\NOCN)OC
* CCC(=N)OC.NC=O, energy change -58.5 ± 0.6 kcal/mol; barrier 24.5 ± 0.7 kcal/mol


C=N/C(C)=C(\S)C(N)CC
* CCC(N)C(=S)/C(C)=N\C, energy change -2.8 ± 0.7 kcal/mol; barrier 30.0 ± 0.7 kcal/mol
* CC/C=C1\SCN=C1C.N, energy change -16.0 ± 0.7 kcal/mol; barrier 31.7 ± 0.8 kcal/mol
* CC[C@@H](N)[C@H]1SCN=C1C, energy change -23.4 ± 0.7 kcal/mol; barrier 52.3 ± 0.7 kcal/mol


NC1COCC(=O)O1
* N=CCOCC(=O)O, energy change +8.2 ± 0.6 kcal/mol; barrier 32.1 ± 0.6 kcal/mol
* NC(=O)COCC=O, energy change +4.2 ± 0.6 kcal/mol; barrier 43.3 ± 0.6 kcal/mol
* NC1COC=C(O)O1, energy change +20.6 ± 0.6 kcal/mol; barrier 73.0 ± 0.6 kcal/mol
* NC(O)COC=C=O, energy change +39.7 ± 0.6 kcal/mol; barrier 82.5 ± 0.6 kcal/mol


C[C@@]12CC[C@]1(C#N)[C@H]2C#N
* C=C1CC[C@H](C#N)[C@H]1C#N, energy change -22.9 ± 0.7 kcal/mol; barrier 59.1 ± 2.1 kcal/mol
* [C-]#[N+][C@]12CC[C@@]1(C)[C@@H]2C#N, energy change +23.2 ± 0.7 kcal/mol; barrier 61.9 ± 0.7 kcal/mol


CCOC(O)(Cl)CC
* CCOC(=O)CC.Cl, energy change -5.6 ± 0.6 kcal/mol; barrier 15.1 ± 0.6 kcal/mol
* CCC(=O)Cl.CCO, energy change +7.0 ± 0.6 kcal/mol; barrier 42.7 ± 0.6 kcal/mol
* C=C.CCC(O)(O)Cl, energy change +17.9 ± 0.6 kcal/mol; barrier 69.8 ± 0.6 kcal/mol
* C/C=C(\Cl)OCC.O, energy change +22.7 ± 0.6 kcal/mol; barrier 74.9 ± 0.6 kcal/mol
* C/C=C(/O)Cl.CCO, energy change +26.7 ± 0.6 kcal/mol; barrier 78.5 ± 0.6 kcal/mol


CCC(C)C/C(C)=N/C=N
* C#N.CCC(C)CC(C)=N, energy change +9.1 ± 0.7 kcal/mol; barrier 58.4 ± 0.7 kcal/mol


C=C=N/C(=C\C(=C)O)CO
* C=C1CC(O)=CC(CO)=N1, energy change -32.8 ± 0.7 kcal/mol; barrier 20.5 ± 0.7 kcal/mol